Loss of formaldehyde, calculated (gas phase, no zero-point energy; relative to the pair in contact; products in contact; closed-shell steps only; from a machine-learned potential, ±0.5 kcal/mol)

(barrier, reaction energy; kcal/mol)
- OCOC(F)(F)F.[C-]#N → C#N.C=O.[O-]C(F)(F)F: 2.4, -3.9
- OCOC(F)(F)F.[Cl-] → C=O.OC(F)(F)F.[Cl-]: 19.2, 0.5
- CC(=O)[O-].OCS → C=O.CC(=O)O.[SH-]: 19.3, 12.2
- O=[N+]([O-])CO.[Cl-] → C=O.O=NO.[Cl-]: 30.4, 6.6
- O=[N+]([O-])CO.[Br-] → C=O.O=NO.[Br-]: 38.0, 7.7
- OCOc1ccccc1.[Br-] → C=O.Oc1ccccc1.[Br-]: 41.7, 1.8
- N#CCCO.[Cl-] → C=O.CC#N.[Cl-]: 63.0, 18.9
- C=[NH2+].CC(C)CO → C=O.C=[NH2+].CCC: 86.1, 22.3